Easiest reactions found, calculated (gas phase, no zero-point energy; products apart; closed-shell steps only; machine-learned potential)

# C=CCC(=C=O)CNC(C)=O
* CC(=O)NC[C@@]12C[C@@H]1CC2=O, ΔE -0.9 ± 0.8 kcal/mol; Ea = 29.4 ± 0.8 kcal/mol
* C=CCC(=C)C(=O)OC(C)=N, ΔE -0.4 ± 0.8 kcal/mol; Ea = 49.7 ± 0.8 kcal/mol  ([3,3] sigmatropic shift)
* C=CCOC#CCNC(C)=O, ΔE 40.3 ± 0.8 kcal/mol; Ea = 56.5 ± 0.8 kcal/mol  ([3,3] sigmatropic shift)
* CC1=NCC(=C=O)CC(C)O1, ΔE 4.8 ± 0.8 kcal/mol; Ea = 57.4 ± 0.8 kcal/mol
* CC(=O)N1CC(=C=O)CC1C, ΔE -11.8 ± 0.8 kcal/mol; Ea = 68.3 ± 0.8 kcal/mol


# CCCC(=C=O)C(F)(F)F
* CCCC(C(=O)F)=C(F)F, ΔE -3.3 ± 0.7 kcal/mol; Ea = 49.1 ± 0.7 kcal/mol  ([1,3] shift of a group)
* C[C@@H]1C[C@@]1(C=O)C(F)(F)F, ΔE 1.9 ± 0.7 kcal/mol; Ea = 60.9 ± 2.1 kcal/mol
* C[C@@H]1C[C@]1(C=O)C(F)(F)F, ΔE 2.5 ± 0.7 kcal/mol; Ea = 60.9 ± 0.7 kcal/mol
* C=C.C=C(C=O)C(F)(F)F, ΔE 28.0 ± 0.7 kcal/mol; Ea = 66.5 ± 2.1 kcal/mol  (loss of ethylene)
* O=C1CCCC1C(F)(F)F, ΔE -22.2 ± 0.7 kcal/mol; Ea = 66.9 ± 0.7 kcal/mol
* C=CC.OC#CC(F)(F)F, ΔE 59.7 ± 0.7 kcal/mol; Ea = 75.5 ± 0.7 kcal/mol  (loss of propene)
* C[C@@H]1C[C@H](C(F)(F)F)C1=O, ΔE -4.3 ± 0.7 kcal/mol; Ea = 78.1 ± 0.7 kcal/mol


# NC(=O)CC=C=O
* N=C(O)CC=C=O, ΔE 12.7 ± 0.5 kcal/mol; Ea = 47.5 ± 0.5 kcal/mol  ([1,3] hydrogen shift)
* NC1=CCC(=O)O1, ΔE -6.6 ± 0.5 kcal/mol; Ea = 51.4 ± 0.5 kcal/mol
* O=C1CCC(=O)N1, ΔE -33.0 ± 0.5 kcal/mol; Ea = 53.2 ± 0.5 kcal/mol
* O=C1CC=C(O)N1, ΔE -8.1 ± 0.5 kcal/mol; Ea = 53.3 ± 0.5 kcal/mol
* CC=C=O.N=C=O, ΔE 15.9 ± 0.5 kcal/mol; Ea = 86.7 ± 0.5 kcal/mol  (loss of isocyanic acid)


# O=C=CCC1CCC1
* O=C1CCC[C@@H]2C[C@H]12, ΔE -24.5 ± 0.3 kcal/mol; Ea = 60.8 ± 0.4 kcal/mol
* C1=CCC1.C=CC=O, ΔE 27.9 ± 0.3 kcal/mol; Ea = 65.0 ± 2.0 kcal/mol
* O=C1CC[C@@H]2CC[C@H]12, ΔE -22.3 ± 0.3 kcal/mol; Ea = 65.5 ± 0.3 kcal/mol
* O=C1CC[C@H]2C[C@@H]1C2, ΔE -23.2 ± 0.3 kcal/mol; Ea = 68.4 ± 0.3 kcal/mol
* C#CO.C=C1CCC1, ΔE 56.9 ± 0.3 kcal/mol; Ea = 75.8 ± 0.3 kcal/mol
* OC#CCC1CCC1, ΔE 29.5 ± 0.3 kcal/mol; Ea = 90.4 ± 0.3 kcal/mol


# CC(Cl)=C=O
* C=CC(=O)Cl, ΔE -16.6 ± 0.4 kcal/mol; Ea = 55.1 ± 0.4 kcal/mol
* C=C(Cl)C=O, ΔE -5.9 ± 0.4 kcal/mol; Ea = 67.9 ± 0.4 kcal/mol  ([1,3] hydrogen shift)
* C=CCl.[C-]#[O+], ΔE -4.0 ± 0.3 kcal/mol; Ea = 78.5 ± 0.3 kcal/mol  (loss of carbon monoxide)
* OC1=C(Cl)C1, ΔE 38.8 ± 0.3 kcal/mol; Ea = 98.4 ± 0.5 kcal/mol


# CC(=O)CC(Cl)=C=O
* CC1C=C(Cl)C(=O)O1, ΔE -25.3 ± 0.6 kcal/mol; Ea = 29.1 ± 0.6 kcal/mol
* C[C@@]12C[C@]1(Cl)C(=O)O2, ΔE 7.6 ± 0.6 kcal/mol; Ea = 29.7 ± 0.6 kcal/mol
* CC1=CC(Cl)C(=O)O1, ΔE -23.4 ± 0.6 kcal/mol; Ea = 38.2 ± 0.6 kcal/mol
* CC(=O)C1(Cl)CC1=O, ΔE 14.7 ± 0.6 kcal/mol; Ea = 63.3 ± 0.6 kcal/mol
* C=C(O)CC(Cl)=C=O, ΔE 12.2 ± 0.6 kcal/mol; Ea = 71.4 ± 0.6 kcal/mol  ([1,3] hydrogen shift)


# O=C=C(CBr)C(F)(F)F
* C=C(C(=O)Br)C(F)(F)F, ΔE -7.8 ± 0.6 kcal/mol; Ea = 33.7 ± 0.6 kcal/mol  ([1,3] shift of a group)
* O=C(F)C(CBr)=C(F)F, ΔE -3.2 ± 0.6 kcal/mol; Ea = 47.9 ± 0.6 kcal/mol  ([1,3] shift of a group)
* O=C/C(=C/Br)C(F)(F)F, ΔE 4.7 ± 0.6 kcal/mol; Ea = 69.5 ± 0.6 kcal/mol  ([1,3] hydrogen shift)
* OC1=C(C(F)(F)F)C1Br, ΔE 37.2 ± 0.6 kcal/mol; Ea = 101.0 ± 0.7 kcal/mol
* C=C=C=O.FC(F)(F)Br, ΔE 46.6 ± 0.6 kcal/mol; Ea = 106.1 ± 0.8 kcal/mol


# CC(=O)CC(=C=O)c1ccc(C)cc1
* CC1=CC(c2ccc(C)cc2)C(=O)O1, ΔE -17.6 ± 0.6 kcal/mol; Ea = 35.6 ± 0.6 kcal/mol